Calculated reactions, lowest barriers found (gas phase, no zero-point energy; reactants and products apart; closed-shell steps only; machine-learned potential)

{"reactant": "CCC(C)(OC)SC", "reactions_kj_mol": [{"product": "C/C=C(\\C)OC.CS", "barrier": 243, "reaction_energy": 90, "error": 2, "type": "loss of methanethiol"}, {"product": "C=C(CC)SC.CO", "barrier": 274, "reaction_energy": 74, "error": 2, "type": "loss of methanol"}, {"product": "CCC(C)=O.CSC", "barrier": 373, "reaction_energy": -1, "error": 2}, {"product": "CCSC(C)(O)CC", "barrier": 418, "reaction_energy": -50, "error": 9}, {"product": "C=C.CS.C[C]OC", "barrier": 439, "reaction_energy": 414, "error": 2}]}

{"reactant": "C=[O+][O-].c1cc[nH]c1", "reactions_kj_mol": [{"product": "OOCC1C=CC=N1", "barrier": -18, "reaction_energy": -170, "error": 2, "type": "addition"}, {"product": "C1=C[C@@H]2COO[C@@H]2N1", "barrier": 1, "reaction_energy": -198, "error": 2, "type": "[3+2] cycloaddition"}, {"product": "OOCn1cccc1", "barrier": 8, "reaction_energy": -216, "error": 2, "type": "addition"}, {"product": "C1=C[C@@H]2OOC[C@@H]2N1", "barrier": 11, "reaction_energy": -181, "error": 2, "type": "[3+2] cycloaddition"}, {"product": "C1=C[C@@H]2O[C@@H]2N1.C=O", "barrier": 58, "reaction_energy": -242, "error": 2}]}